Loss of propene: 6 computed examples (electronic energies, gas phase; products apart; closed-shell steps only; from a machine-learned potential, ±0.6 kcal/mol)

reaction energy in kcal/mol
C=CCC(C=O)NC>>C/N=C/C=O.C=CC  +16
CCCC(F)(C=N)SC>>C=CC.CS/C(F)=C/N  +27
C=C(N)N(C)C(C)C>>C=C(N)NC.C=CC  +18
CC(C)N(N)C1CC1=O>>C=CC.NNC1CC1=O  +23
COC(CCl)(CC(C)C)OC>>C=CC.COC(C)(CCl)OC  +22
C=C(C)C(CF)(OC)OC>>C=CC.COC(=CF)OC  +31